Partners for C=NCS: lowest calculated barriers found (gas phase, electronic energies; relative to separate molecules; machine-learned potential, ±0.5 kcal/mol)

| partner | products | barrier (kcal/mol) | reaction energy (kcal/mol) |
|---|---|---|---|
| 1,3-butadiene | SCN1CC=CCC1 | 25 | -36 |
| hydrogen sulfide | SCNCS | 26 | -17 |
| dimethylamine | CN(C)CNCS | 27 | -21 |
| imidazole | SCNCC1C=NC=N1 | 21 | -6 |
| ethanol | CCOCNCS | 42 | -16 |